C=C(C)C1=CC1 with 5 partners: lowest calculated barriers found (gas phase, no zero-point energy; relative to the pair in contact; products in contact; ±0.5 kcal/mol)

- methoxide → C=C(C)C1(OC)[CH-]C1 (barrier 4 kcal/mol, reaction energy -10 kcal/mol)
- ammonium → C=C([CH2+])C(=C)C.N (barrier 11 kcal/mol, reaction energy -1 kcal/mol)
- bromide → C=C(C)/C([CH2-])=C\Br (barrier 34 kcal/mol, reaction energy +18 kcal/mol)
- cyanomethanide → [CH2-]/C(C)=C1\CC1CC#N (barrier 7 kcal/mol, reaction energy -26 kcal/mol)
- dihydrogen phosphate → C=C(C)C(=C)COP(=O)([O-])O (barrier 38 kcal/mol, reaction energy -34 kcal/mol)